Calculated relative energies of isomers, kJ/mol (gas phase, electronic energies; best shapes found)

CS(=O)(=O)NC(=S)NC(F)(F)F < CS(=O)(O)=NC(=S)NC(F)(F)F < CS(=O)(=O)[NH2+]/C([S-])=N/C(F)(F)F < C=S(=O)(O)NC(=S)NC(F)(F)F
0, 61 ± 4, 141 ± 4, 210 ± 4

CC(C)=NC(=S)NOC(F)(F)F < C=C(C)NC(=S)NOC(F)(F)F < C=C(C)N/C(S)=N\OC(F)(F)F < CC(C)=[NH+]/C([S-])=N/OC(F)(F)F < C=C(C)/N=C(/S)NOC(F)(F)F
0, 3 ± 4, 25 ± 4, 42 ± 4, 54 ± 4

CC1=CC=CC=CC1 < CC1C=CC=CC=C1 < C[C@@H]1[C@H]2C=CC=C[C@@H]12 < C1=C[C@@H]2C[C@@H]2C=CC1 < C=C/C=C\C=C/C=C
0, 8 ± 1, 29 ± 1, 81 ± 1, 89 ± 1

CSNC(=S)NCN < CS/N=C(/S)NCN < CSN/C(S)=N\CN < CS[NH2+]/C([S-])=N/CN
0, 80 ± 2, 86 ± 2, 156 ± 2

C[C@@H]1C[C@]12N=CSC2=O < CC1CC(=C=O)N=CS1 < C/C=C/C(=C=O)NC=S < C=CCC(=C=O)NC=S < C/C=C/C(=C=O)/N=C\S < C[C@@H]1CC2=N[C@H](S1)C2=O
0, 50 ± 3, 113 ± 3, 127 ± 3, 138 ± 3, 218 ± 3

C=C1SCC1(C)CCC < C=C(CCC)C(=C)SC < CCCC1=C(SC)CC1
0, 24 ± 3, 42 ± 3